Computed activation energies (gas phase, no zero-point energy; closed-shell steps only; from a machine-learned potential)

reaction, barrier (kcal/mol)
NC(=O)CC1CO1 >> N=C(O)CC1CO1  47 ± 1
NC(=O)CC1CO1 >> NC(=O)CCC=O  56 ± 2
NC(=O)CC1CO1 >> NC(=O)/C=C\CO  59 ± 1
NC(=O)CC1CO1 >> NC(=O)/C=C/CO  61 ± 1
NC(=O)CC1CO1 >> CC(=O)CC(N)=O  62 ± 2
NC(=O)CC1CO1 >> C=CCOC(N)=O  63 ± 1
NC(=O)CC1CO1 >> N/C(O)=C\C1CO1  64 ± 1
NC(=O)CC1CO1 >> O=C1CC(O)CN1  66 ± 1
NC(=O)CC1CO1 >> CC1CO1.N=C=O  88 ± 1
NC/N=N\C(N)Cl >> Cl.N=C/N=N\CN  28 ± 1
NC/N=N\C(N)Cl >> N/C=N/[NH+]=C/N.[Cl-]  33 ± 1
NC/N=N\C(N)Cl >> Cl.N/C=N\N=C\N  38 ± 1
NC/N=N\C(N)Cl >> N#N.NCC(N)Cl  44 ± 2
CC(=O)Nc1cc(-c2ccccc2)on1 >> C.O=C=Nc1cc(-c2ccccc2)on1  87 ± 1
CC[C@@H](C)[C@H]1CN1C >> C=NCCC(C)CC  66 ± 2
CC[C@@H](C)[C@H]1CN1C >> C=C(C)CC.C=NC  85 ± 1